Isomers, calculated energies in kcal/mol (electronic energies, gas phase; best shapes found; ±0.6 kcal/mol)

| isomer | energy |
|---|---|
| COCCC(C)(N)[O-] | 0.0 |
| COC[CH-]C(C)(N)O | 23.6 |
| [CH2-]C(N)(O)CCOC | 28.8 |